Loss of hydrogen cyanide, calculated reaction energy (gas phase, electronic energies; products apart; closed-shell steps only; ±0.6 kcal/mol)

reaction energy in kcal/mol
C=NN=C=C=C(F)CC → C#N.CC/C(F)=C/C#N: -53.8
C=NC(C)(C)/C=C/CO → C#N.CC(C)=CCCO: -0.4
N=CC(=C=C=O)CS → C#N.O=CC#CCS: 16.7
C#C/C(=C/CCNC)SC#N → C#CC(=S)/C=C/CNC.C#N: 18.4
N#CCCOB(O)O → C#N.C=COB(O)O: 24.0
C=CN(C)CCC(C)C=N → C#N.C=CN(C)CCCC: 9.3
C=CC(N)(C=N)C(C)(C)OC → C#N.C=CC(N)C(C)(C)OC: 11.5